Loss of hydrogen bromide, calculated (gas phase, no zero-point energy; products apart; closed-shell steps only)

reaction energy, barrier in eV
CCC(F)(CCBr)NO → Br.C=CC(F)(CC)NO: 1.02 ± 0.03, 2.58 ± 0.03
CC1(Br)CN1 → Br.CC1=NC1: 1.01 ± 0.02, 1.63 ± 0.02
C/C(Br)=C\C1(Br)CC=NOC1 → Br.C/C(Br)=C\C1=CON=CC1: 0.57 ± 0.04, 1.92 ± 0.04
CN(O)CC(=O)Br → Br.CN1CC(=O)O1: 0.55 ± 0.02, 1.57 ± 0.02
CN(O)CC(=O)Br → Br.CN(O)C=C=O: 1.54 ± 0.02, 2.00 ± 0.02
C=C1OC(Br)CC1=C=S → Br.C=c1occc1=C=S: 0.71 ± 0.03, 1.83 ± 0.03
COC(Br)CCS → Br.CO/C=C\CS: 1.02 ± 0.02, 1.63 ± 0.02
CC1(Br)CCOC1 → Br.C=C1CCOC1: 1.01 ± 0.02, 2.06 ± 0.02
C=C1C(=O)CN=CC1(C)Br → Br.C=C1C(=O)C=NC=C1C: 0.45 ± 0.03, 1.54 ± 0.03
CC1(Br)CCOC1 → Br.CC1=COCC1: 0.77 ± 0.02, 2.30 ± 0.02
CC(Br)(C#N)[SiH2]O → Br.C=C(C#N)[SiH2]O: 0.78 ± 0.02, 2.41 ± 0.02
COC(=C=C(C)CCBr)C=O → Br.C=CC(C)=C=C(C=O)OC: 0.80 ± 0.03, 2.66 ± 0.03